Computed reactions, easiest found (gas phase, electronic energies; products apart)

reaction, barrier, reaction energy (kcal/mol)
C=CC(N)(O)C(=C)C >> C=CC(=O)C(=C)C.N  38.9 ± 0.6  +3.5 ± 0.6
C=CC(N)(O)C(=C)C >> C=CC(=N)C(=C)C.O  50.8 ± 0.6  +7.4 ± 0.6
C=CC(N)(O)C(=C)C >> C=C=C(N)C(=C)C.O  60.5 ± 0.6  +23.0 ± 0.6
C=CC(N)(O)C(=C)C >> C=C1C[C@H](C)[C@@]1(N)O  61.7 ± 2.1  +0.7 ± 0.6
C=CC(N)(O)C(=C)C >> C=C1CCCC1(N)O  67.8 ± 2.1  -17.8 ± 0.6
C=CC(N)(O)C(=C)C >> C=C.C=C(C)C(N)=O  71.1 ± 0.6  -2.8 ± 0.6